Calculated reactions (electronic energies, gas phase; closed-shell steps only; machine-learned potential)

reactant: CC[C@@]1(C)C(=[O:1])[CH2:2]B[C@@H]1[SiH3]
product: CC[C@@]1(C)C([OH:1])=[CH:2]B[C@@H]1[SiH3]
bonds: broken C2-H3; formed O1-H3
barrier: 63 ± 1 kcal/mol
reaction energy: 0 ± 1 kcal/mol

reactant: CC[C@@:1]1(C)C(=O)C[BH:2][C@@H:3]1[SiH3]
product: CC[CH:1](C)C(=O)C/[B:2]=[CH:3]\[SiH3]
bonds: broken C1-C3, B2-H4; formed C1-H4
barrier: 70 ± 1 kcal/mol
reaction energy: 23 ± 1 kcal/mol

reactant: CC[C@@:1]1(C)C(=O)CB[C@@H:2]1[SiH3:3]
product: CC[C:1]1(C)C(=O)CB[CH2:2][SiH2:3]1
bonds: broken C1-C2, Si3-H4; formed C1-Si3, C2-H4
barrier: 105 ± 2 kcal/mol
reaction energy: -11 ± 1 kcal/mol